Computed reactions and their energies (electronic energies, gas phase; reactants and products apart; closed-shell steps only; machine-learned potential)

From CCC1=C[C@H](C)S[C@@H]1O

| product | reaction energy (kcal/mol) | kind |
|---|---|---|
| CC/C(C=O)=C/C(C)S | 11.9 ± 0.6 |  |

---

From CC(C)S/C(Cl)=C\CF

| product | reaction energy (kcal/mol) | kind |
|---|---|---|
| C=CC.FCCC(=S)Cl | 20.6 ± 0.6 | loss of propene |
| CC(C)SC#CCF.Cl | 30.1 ± 0.6 | loss of hydrogen chloride |
| C=CC.FC/C=C(\S)Cl | 27.1 ± 0.6 | loss of propene |
| CCC.F/C=C/C(=S)Cl | 17.1 ± 0.6 |  |
| CC(C)[C@]1(Cl)S[C@@H]1CF | -4.5 ± 0.6 |  |
| C=C=C(Cl)SC(C)C.F | 25.2 ± 0.6 | loss of hydrogen fluoride |

---

From C/C(S)=C(/N)NCS

| product | reaction energy (kcal/mol) | kind |
|---|---|---|
| CC(S)/C(N)=[NH+]/C[S-] | 6.0 ± 0.6 | [1,5] hydrogen shift |
| C/C(S)=C(/N)[NH2+]C[S-] | 26.7 ± 0.6 | [1,3] hydrogen shift |
| CC([S-])/C(N)=[NH+]/CS | 4.9 ± 0.6 | [1,2] hydrogen shift |
| C=N/C(N)=C(\C)S.S | 19.4 ± 0.6 | loss of hydrogen sulfide |
| CC(=S)C(=N)NCS.[H][H] | 25.4 ± 0.6 | loss of hydrogen |

---

From C/N=C(/O)SC(C)F

| product | reaction energy (kcal/mol) | kind |
|---|---|---|
| CNC(=O)SC(C)F | -17.1 ± 0.6 | [1,3] hydrogen shift |
| CC(F)S.CN=C=O | 3.2 ± 0.6 |  |
| C=CF.CNC(O)=S | 10.1 ± 0.6 |  |
| C=CS/C(O)=N\C.F | 15.1 ± 0.6 | loss of hydrogen fluoride |
| C=NC(O)=S.CCF | 18.5 ± 0.6 |  |
| C/N=C(/O)S.C=CF | 24.9 ± 0.6 |  |
| CC(F)N(C)C(O)=S | -14.7 ± 0.6 | [1,3] shift of a group |

---

From C=C/C(Br)=N\O.C=NCN(C)C

| product | reaction energy (kcal/mol) | kind |
|---|---|---|
| CN(C)/C=N/CCC/C(Br)=N\O | -39.6 ± 0.8 | addition |
| CC(C/N=C\N(C)C)/C(Br)=N\O | -30.7 ± 0.8 | addition |

---

From CC(C)(Cl)CC1=NS1

| product | reaction energy (kcal/mol) | kind |
|---|---|---|
| CC(C)(Cl)CN=C=S | -35.3 ± 0.6 |  |
| CC(C)=CC1=NS1.Cl | 15.2 ± 0.6 | loss of hydrogen chloride |
| CC(CCl)CC1=NS1 | 1.7 ± 0.6 |  |

---

From ClC(Br)=C1CC1

| product | reaction energy (kcal/mol) | kind |
|---|---|---|
| ClC1=C(Br)CC1 | -15.6 ± 0.4 |  |

---

From C[SiH2]C(C)(C)C(C)(N)N

| product | reaction energy (kcal/mol) | kind |
|---|---|---|
| C[SiH2]C(C)(C)C(C)=N.N | 8.1 ± 0.6 | loss of ammonia |
| C=C(N)C(C)(C)[SiH2]C.N | 13.4 ± 0.6 | loss of ammonia |
| CC(=N)N.C[SiH2]C(C)C | 6.6 ± 0.6 |  |
| C=C(N)N.C[SiH2]C(C)C | 16.1 ± 0.6 |  |
| C.C[SiH2]C(C)(C)C(=N)N | 3.9 ± 0.6 | loss of methane |

---

From CC12O[S+]1[C-]2CO.CC1=C(CS)C1

| product | reaction energy (kcal/mol) | kind |
|---|---|---|
| CC1=C(CS[C@]2(C)OS[C@H]2CO)C1 | -20.8 ± 0.9 |  |

---

From CC(=O)[C@]1(N)O[C@H]1C

| product | reaction energy (kcal/mol) | kind |
|---|---|---|
| CC(=O)C(=N)C(C)O | -12.0 ± 0.6 |  |

---

From COC(C)(O)C[SiH2]CCl

| product | reaction energy (kcal/mol) | kind |
|---|---|---|
| CC(=O)C[SiH2]CCl.CO | 10.9 ± 0.6 | loss of methanol |
| CO[C@](C)(O)C[Si@H](C)Cl | -41.5 ± 0.6 |  |
| COC(C)(O)CC[SiH2]Cl | -32.6 ± 0.6 |  |
| CO/C(C)=C\[SiH2]CCl.O | 18.8 ± 0.6 | loss of water |
| C=C(O)C[SiH2]CCl.CO | 25.7 ± 0.6 | loss of methanol |
| C.COC(=O)C[SiH2]CCl | -4.4 ± 0.6 | loss of methane |
| C=[SiH]CC(C)(O)OC.Cl | 36.9 ± 0.6 | loss of hydrogen chloride |

---

From CC(C=N)(/C=N/C=O)CO

| product | reaction energy (kcal/mol) | kind |
|---|---|---|
| C=O.CC(/C=N/C=O)=C\N | 15.6 ± 0.7 | loss of formaldehyde |
| C=O.CC(C=N)/C=N/C=O | 22.8 ± 0.7 | loss of formaldehyde |